Easiest reactions found, calculated (gas phase, no zero-point energy; products apart; closed-shell steps only)

**C[C@@]12CC[C@]1(S)CC2**
  CC1CCC(=S)CC1   reaction energy -30.4 ± 0.6 kcal/mol; Ea = 52.1 ± 0.6 kcal/mol
  CCC1(C)CCC1=S   reaction energy -8.4 ± 0.6 kcal/mol; Ea = 64.7 ± 0.6 kcal/mol
  CC12CC=C1CC2.S   reaction energy 50.3 ± 0.6 kcal/mol; Ea = 79.5 ± 0.6 kcal/mol
  CCC1(S)CC=C1C   reaction energy -1.6 ± 0.6 kcal/mol; Ea = 125.2 ± 2.1 kcal/mol

**C=C1[C@H](O)SN[C@H](C)[C@@H]1S**
  C/C(=C/O)[C@@H](S)[C@@H](C)N=S   reaction energy 27.7 ± 2.1 kcal/mol; Ea = 55.3 ± 0.8 kcal/mol
  CC1=C(S)[C@@H](C)NS[C@H]1O   reaction energy -1.1 ± 0.7 kcal/mol; Ea = 60.5 ± 0.7 kcal/mol
  C[C@H]1NS[C@](C)(C=O)[C@H]1S   reaction energy -7.0 ± 0.7 kcal/mol; Ea = 65.2 ± 0.7 kcal/mol
  C=C[C@H](S)C(=C)[C@H](O)SN   reaction energy 18.4 ± 0.7 kcal/mol; Ea = 76.3 ± 0.7 kcal/mol
  C[C@H]1NS[C@@H](O)[C@H]2CS[C@H]21   reaction energy -0.3 ± 0.7 kcal/mol; Ea = 76.6 ± 2.1 kcal/mol